Computed reactions, easiest found (gas phase, electronic energies; relative to separate molecules; from a machine-learned potential, ±0.8 kcal/mol)

Reactant: C=C/C=C/NC.O=C1OC12CC2
Product: C=C[C@H]1[C@H](NC)OC(=O)C12CC2
Reaction energy: -67.8 kcal/mol
Barrier: 8.6 kcal/mol

Reactant: C=C/C=C/NC.O=C1OC12CC2
Product: CNC/C=C\C[C@H]1C[C@@]12OC2=O
Reaction energy: -14.6 kcal/mol
Barrier: 62.7 kcal/mol